Substituent effects on [R]C1=CC(=O)OC1=O with hydrogen sulfide, calculated (electronic energies, gas phase; relative to separate molecules; lowest routes found; ±0.03 eV)

R = propynyl: CC#CC1=CC(=O)OC1=O.S → CC#C/C(=C/C(=O)O)C(=O)S

| R | barrier relative to R = H (eV) | reaction energy (eV) |
|---|---|---|
| trimethylsilyl | -0.05 | -0.07 |
| silyl | -0.04 | -0.08 |
| H | 0.00 | -0.06 |
| cyclopropyl | 0.02 | -0.02 |
| cyanomethyl | 0.02 | -0.10 |
| carboxy | 0.03 | -0.13 |
| propynyl | 0.05 | -0.05 |
| chloromethyl | 0.07 | -0.08 |
(R = H: 1.88 eV)